Isomers by computed energy, kJ/mol (gas phase, no zero-point energy; best shapes found; ±2 kJ/mol)

CCC(=S)[C@H]1CO[SiH2][C@H]1C  0
CC/C(S)=C1/CO[SiH2]C1C  6
CC/C(S)=C1\CO[SiH2]C1C  6
C=C[SiH2]OC/C=C(\S)CC  74
C/C=[SiH]/OC/C=C(\S)CC  159

---

FCOCC1=NC1  0
FCOCC1C=N1  5
FCOCC1=CN1  138

---

C[C@H]1C[Si@@](C)(F)S1  0
C=CC[Si](C)(F)S  24
C[Si](C)(F)CC=S  74
C[Si](C)(F)/C=C/S  81
C[Si@@]1(F)C[C@@H](S)C1  106

---

C[C@H]1CCC[C@H]1N  0
CCCC(C)C=N  43
CCCCCC=N  47

---

CCCN(N)C(=S)C#CF  0
NN1CCCC1(S)C#CF  16
NNCCCC(=S)C#CF  67

---

CSN1OC(=O)N(C)C1O  0
CSC(=O)N(C)C(O)N=O  65
CN1[C@H](O)N2O[C@@]1(O)CS2  74

---

C/C=N\C(=O)Cc1ccccc1  0
c1ccc(CC2=NCCO2)cc1  1
C1=C[C@H]2C=C3OCCN3[C@@H]2C=C1  186

---

C#CC/N=C(/C)C=O  0
C#C/C=N\C(C)=C\O  18
CC1=NC=C=CC1O  54
C[C@]12O[C@H]1C=C1CN12  123

---

C=C/C=C(\Cl)C(C)Cl  0
C=C/C(Cl)=C/C(C)Cl  1
C/C=C(Cl)\C=C(/C)Cl  1
C/C=C(Cl)\C=C(\C)Cl  2
C/C=C\C(Cl)=C/CCl  16
C=CC(Cl)(Cl)/C=C\C  50
C/C=C(/Cl)[C@H]1C[C@@H]1Cl  50

---

c1cc(C2=NCCO2)ccn1  0
C/C=N\C(=O)c1ccncc1  8
O=C(c1ccncc1)N1CC1  72
O=CCN=C=C1C=CN=CC1  226